Computed reactions and their energies (gas phase, electronic energies; reactants and products apart; closed-shell steps only; machine-learned potential, ±3 kJ/mol)

Start: C=C=C1CC(=C)C=N1
  C=CC1=CC(=C)C=N1   ΔE -78 kJ/mol
  C#CC1=NCC(=C)C1   ΔE 20 kJ/mol
  C=C1C[C@]23C=N[C@]12C3   ΔE 229 kJ/mol


Start: NCOC=C=S.NOC1(S)CO1
  NCOCC(=S)SC1(ON)CO1   ΔE -140 kJ/mol
  NOC(O)(S)CNCOC=C=S   ΔE -139 kJ/mol


Start: CC1(C)C(=N)OCCC1=O
  CC(C)(C#N)C(=O)CCO   ΔE 12 kJ/mol
  C=CC(=O)C(C)(C)C(N)=O   ΔE -25 kJ/mol
  C=COC(=N)C(C)(C)C=O   ΔE 95 kJ/mol
  CC(C)(C=N)C(=O)CC=O   ΔE 57 kJ/mol
  CC(C)C(=O)CCOC#N   ΔE 77 kJ/mol


Start: C=C(NC)C(=O)/C=C\O
  C=C(NC)/C(O)=C/C=O   ΔE 12 kJ/mol


Start: CC1=NP[C@]2(Cl)OC[C@@H]2O1
  CC1=NP=C2OCC2O1.Cl   ΔE 82 kJ/mol
  CC1=NP=C(Cl)C(CO)O1   ΔE -53 kJ/mol
  CC(=O)N=P.ClC1=CCO1   ΔE 184 kJ/mol
  CC1=NPC2=C(CO2)O1.Cl   ΔE 130 kJ/mol
  C[C@H]1N=P[C@]2(Cl)OC[C@@H]2O1   ΔE 48 kJ/mol
  C=CO/C(C)=N\PC(=O)Cl   ΔE -30 kJ/mol
  C=C1NP[C@]2(Cl)OC[C@@H]2O1   ΔE 33 kJ/mol


Start: CCC(=C=N)C#N
  N#CC1(C=N)CC1   ΔE -1 kJ/mol
  N#CC1=[C-][NH2+]CC1   ΔE 151 kJ/mol
  C=C.N=C=C=C=N   ΔE 238 kJ/mol
  C.C=C(C#N)C#N   ΔE 9 kJ/mol
  N=C=C1[C]NCC1   ΔE 145 kJ/mol
  C=C.N#CC=C=N   ΔE 116 kJ/mol


Start: C[C@]1(S)CC[C@]1(N)C(=O)O
  CCC(N)(C(=O)O)C(C)=S   ΔE -12 kJ/mol
  C[C@]1(S)CC[C@@]12NC2(O)O   ΔE 150 kJ/mol
  CC1(S)CC=C1C(=O)O.N   ΔE 87 kJ/mol
  CC1=CCC1(N)C(=O)O.S   ΔE 109 kJ/mol


Start: C=C(C)C1=CCOC=N1
  C=C/C(=N\C=O)C(=C)C   ΔE 23 kJ/mol
  C=C(C)C1=NCOC=C1   ΔE 7 kJ/mol
  C=C(C)C1=N[C@H]2O[C@H]2C1   ΔE 42 kJ/mol


Start: FC1=NOC[BH-]1[O+]1CC(F)C1Br
  C[C@H](F)[C@H](Br)OB1CON=C1F   ΔE -243 kJ/mol


Start: CC1=NC[C@H]2C[C@@]12O
  C=C/C(O)=C(/C)N=C   ΔE 36 kJ/mol
  CC1=C(O)CC=CN1   ΔE -39 kJ/mol
  CC1=NCC(C)C1=O   ΔE -97 kJ/mol
  CC1=NCCCC1=O   ΔE -86 kJ/mol
  C=C1NC[C@H]2C[C@@]12O   ΔE 31 kJ/mol
  C/C=N/CC1CC1=O   ΔE 105 kJ/mol


Start: CC(=C=N)C1CCC(C)=C1Br
  C[C@]12CC[C@@H]3[C@@]1(Br)[C@]3(C)C2=N   ΔE 5 kJ/mol
  CC1=CC[C@H]2[C@]1(Br)[C@@]2(C)C=N   ΔE 2 kJ/mol
  C=C1CC[C@H]2[C@]1(Br)[C@@]2(C)C=N   ΔE 23 kJ/mol


Start: C=C=C1CSNN=C1C(C)N
  C=C1[NH2+]C(C)C2=C1CSN[N-]2   ΔE 33 kJ/mol